Calculated relative energies of isomers, kcal/mol (gas phase, electronic energies; best shapes found; ±0.7 kcal/mol)

| isomer | energy |
|---|---|
| CC[C@@]1(C)NCC(=N)[C@H]1Cl | 0.0 |
| CC/C(C)=N\C/C(N)=C\Cl | 12.2 |
| C=C(CC)NC/C(N)=C\Cl | 17.7 |
| C/C=C(/C)N1CC1(N)CCl | 28.9 |
| CC/C(C)=N\[CH-]/C([NH3+])=C\Cl | 54.8 |